Computed reactions and their energies (gas phase, no zero-point energy; products apart; closed-shell steps only; ±0.5 kcal/mol)

reaction, reaction energy (kcal/mol)
C=C(C)COCS -> C=C(C)CO.C=S | +19
C=C(C)COCS -> CC1(C)COCS1 | -19
C=C(C)COCS -> C=C(C)C.O=CS | -3
C=C(C)COCS -> CC1COCSC1 | -19
C=C(C)COCS -> C=C(C)CS.C=O | +10
CCCOCC(F)(F)F -> C=CC.OCC(F)(F)F | +15
CCCOCC(F)(F)F -> CCCOC=C(F)F.F | +33
CCCOCC(F)(F)F -> CCC.O=CC(F)(F)F | +12
CCCOCC(F)(F)F -> CC(C)OCC(F)(F)F | -3
CCCOCC(F)(F)F -> CC(F)(F)F.CCC=O | -2
CCCOCC(F)(F)F -> CCCOC(F)C(F)F | +5
CCCOCC(F)(F)F -> C=C.COCC(F)(F)F | +29
COCOC(F)(F)F -> COCF.O=C(F)F | +9
COCOC(F)(F)F -> C=O.COC(F)(F)F | +13
COCOC(F)(F)F -> C.O=COC(F)(F)F | -8
COCOC(F)(F)F -> COC=O.FC(F)F | -2
CC(C)COC[SiH3] -> C[SiH2]OCC(C)C | -47
CC(C)COC[SiH3] -> [CH2-]/[O+]=C/C(C)C.[SiH4] | +77
CC(C)COC[SiH3] -> C=C(C)C.OC[SiH3] | +16
CC(C)COC[SiH3] -> CC1(C)COC[SiH2]1.[H][H] | +15
CC(C)COC[SiH3] -> C=O.CC(C)C[SiH3] | +8
CC(C)COC[SiH3] -> COCC(C)C[SiH3] | -2
CC(C)COC[SiH3] -> CCC(C)OC[SiH3] | -1